Hydrogen shift, calculated (gas phase, no zero-point energy; closed-shell steps only; from a machine-learned potential, ±3 kJ/mol)

(reaction energy, barrier; kJ/mol)
Nc1ccc(NC(=O)O)cc1>>N=C1C=CC(NC(=O)O)=CC1  113  343
OC1CCCNC1>>O[C-]1CCC[NH2+]C1  339  343
CCC1=C(C)SCC1C>>CC[C@@H]1C(C)=[S+][CH-][C@H]1C  168  278
CC1COCN1CO>>CC1[CH-]OC[NH+]1CO  303  345
CC1=[N+](C)C(C)(Cl)O[BH2-]O1>>C[C-]1OBOC(C)(Cl)[NH+]1C  163  261
O=c1[nH]scc1Cl>>[O-]C1=N[S+]=CC1Cl  120  291
C[C@]12C[C@](N)(CN1)C2>>C[C@@]12[CH-][C@@](N)(C[NH2+]1)C2  283  307
Cc1ccc(NC(=O)O)cc1>>CC1=CC/C(=N/C(=O)O)C=C1  138  345
CC1=[N+](C)C(C)(Cl)O[BH2-]O1>>C[C@@H]1OBO[C@](C)(Cl)N1C  -97  117
CC1=C(Br)NCC1=O>>CC1C([O-])=C[NH+]=C1Br  120  254